Calculated start, saddle point and product (gas phase, no zero-point energy; machine-learned potential, ±2 kJ/mol)

O=C1C=C(CCl)C(=O)O1.[Br-] → O=C1C=C(CBr)C(=O)O1.[Cl-] (substitution at carbon)

Start (Å)
O 0.673 2.261 0.534
C -0.077 1.387 0.233
O -1.436 1.606 0.059
C -1.998 0.445 -0.442
O -3.165 0.379 -0.705
C -0.938 -0.560 -0.579
C 0.203 -0.032 -0.125
C 1.575 -0.586 -0.079
Cl 2.352 -0.393 -1.713
H -1.132 -1.559 -0.930
H 1.573 -1.643 0.149
H 2.186 -0.047 0.632
Br 0.327 -0.760 2.787

Saddle point (Å), 52 kJ/mol above the start
O 0.637 2.266 0.601
C -0.096 1.421 0.196
O -1.396 1.697 -0.197
C -1.984 0.507 -0.605
O -3.116 0.479 -0.995
C -1.002 -0.569 -0.460
C 0.135 -0.042 0.016
C 1.418 -0.641 0.335
Cl 2.180 -0.224 -1.829
H -1.218 -1.591 -0.714
H 1.585 -1.684 0.166
H 2.212 -0.017 0.690
Br 0.789 -1.103 2.620

Product (Å), 20 kJ/mol from the start
O 0.636 2.233 0.650
C -0.050 1.394 0.158
O -1.277 1.689 -0.417
C -1.906 0.493 -0.723
O -3.000 0.473 -1.211
C -1.023 -0.608 -0.332
C 0.123 -0.084 0.127
C 1.331 -0.728 0.676
Cl 1.855 0.228 -2.040
H -1.282 -1.641 -0.485
H 1.590 -1.635 0.149
H 2.165 -0.042 0.713
Br 0.982 -1.271 2.556

Changing bonds at start, saddle and product (Å; atoms numbered as listed): C8–Cl9 1.82, 2.33, 2.93; C8–Br13 3.13, 2.41, 1.99


C=CNC(F)=C=S → FC1=C([S-])CC=[NH+]1 (ring closure (ring of 5))

Start (Å)
C 0.226 -1.747 0.080
C 1.010 -0.718 -0.238
N 0.602 0.618 -0.317
C -0.721 0.979 -0.209
F -1.548 0.681 -1.245
C -1.215 1.581 0.854
S -1.768 2.307 2.113
H -0.829 -1.624 0.274
H 0.651 -2.734 0.151
H 2.063 -0.852 -0.439
H 1.214 1.255 -0.796

Saddle point (Å), 70 kJ/mol above the start
C 0.189 -1.111 0.793
C 0.883 -0.801 -0.353
N 0.703 0.461 -0.792
C -0.378 1.129 -0.267
F -0.665 2.258 -0.930
C -1.271 0.503 0.544
S -2.531 0.721 1.498
H 0.236 -0.401 1.609
H -0.001 -2.137 1.067
H 1.394 -1.493 -1.005
H 1.207 0.865 -1.563

Product (Å), -49 kJ/mol from the start
C -0.037 -0.862 0.790
C 0.963 -0.692 -0.306
N 0.639 0.435 -0.932
C -0.461 1.047 -0.408
F -0.866 2.169 -0.973
C -0.978 0.338 0.662
S -2.301 0.678 1.604
H 0.442 -0.863 1.771
H -0.589 -1.798 0.701
H 1.815 -1.278 -0.591
H 1.141 0.821 -1.718

Bond lengths, start to saddle to product (Å; atoms in order): C1–C6 3.71, 2.19, 1.53


Cl[C@@H]1O[C@]2(Cl)CC[C@H]12 → O=C(Cl)CC/C=C\Cl

Start (Å)
Cl -1.606 -1.766 1.400
C -1.062 -0.093 1.224
O -1.564 0.527 0.035
C -0.257 0.993 -0.316
Cl -0.186 2.743 -0.438
C 0.401 0.147 -1.399
C 0.936 -0.788 -0.274
C 0.383 0.159 0.818
H -1.397 0.431 2.114
H 1.190 0.679 -1.923
H -0.304 -0.279 -2.107
H 0.503 -1.783 -0.253
H 2.018 -0.864 -0.253
H 1.061 0.551 1.566

Saddle point (Å), 204 kJ/mol above the start
Cl -1.646 -1.791 0.799
C -0.955 -0.304 1.240
O -1.698 1.066 -0.080
C -0.437 1.022 -0.331
Cl 0.363 2.641 -0.549
C 0.208 -0.020 -1.272
C 1.112 -0.621 -0.179
C 0.384 0.056 0.962
H -1.514 0.230 1.989
H 0.713 0.417 -2.127
H -0.568 -0.704 -1.612
H 1.138 -1.709 -0.143
H 2.128 -0.242 -0.243
H 0.887 0.614 1.739

Product (Å), -118 kJ/mol from the start
Cl -0.723 -2.699 1.301
C -0.476 -1.088 1.879
O -1.564 2.073 -1.007
C -0.476 1.620 -1.105
Cl 0.957 2.707 -1.049
C -0.095 0.177 -1.279
C 0.807 -0.347 -0.155
C 0.189 -0.162 1.195
H -0.917 -0.910 2.846
H 0.423 0.089 -2.234
H -1.025 -0.388 -1.320
H 0.991 -1.403 -0.342
H 1.764 0.172 -0.192
H 0.262 0.816 1.655

Bond lengths, start to saddle to product (Å; atoms in order): C2–O3 1.43, 2.04, 4.42; C4–C8 1.55, 1.81, 2.98